Calculated barriers (gas phase, no zero-point energy; relative to separate molecules)

product, barrier (kcal/mol)

CC1=CCC1C.O=C1[C@H]2C(=S)[C@@H]12
C[C@H]1C=C[C@]1(C)[C@@]1(S)[C@H]2C(=O)[C@H]21	26.4 ± 0.8
C#CC1=NCPCO1
C#CC(=O)N=C.C=P	38.5 ± 0.6
C#CC(=O)NCP=C	50.1 ± 0.6
C#CC1=NC[PH](=C)O1	56.9 ± 0.6
C=C=C1OCP2CN12	66.1 ± 0.6
C#C/C(O)=N/CP=C	66.2 ± 0.6
C=C=C1N=CPCO1	76.4 ± 0.6
C/C(=C/S)NO.NC1=CCC=C1
C/C(=C/[S-])NO.[NH2+]=C1C=CCC1	6.2 ± 0.8
C[C@](C=S)(NO)[C@@H]1CC=C(N)C1	20.2 ± 0.8
C/C(=N\O)[C@H](S)[C@@H]1CCC=C1N	23.4 ± 0.9
NC1(C/C(=C/S)NO)C=CCC1	46.8 ± 2.2